[R]C(C)=N[OH2+] (loss of methane): calculated barriers against R (gas phase, no zero-point energy; products in contact; closed-shell steps only; lowest routes found; ±0.8 kcal/mol)

R = 4-chlorophenyl: C/C(=N\[OH2+])c1ccc(Cl)cc1 → C.O[N+]#Cc1ccc(Cl)cc1

| R | barrier (kcal/mol) | reaction energy (kcal/mol) |
|---|---|---|
| 4-cyanophenyl | 51.2 | +18.4 |
| 4-chlorophenyl | 50.5 | +15.9 |
| phenoxy | 56.1 | +32.8 |
| 4-methylphenyl | 51.0 | +14.4 |
| 4-methoxyphenyl | 50.0 | +11.4 |
| phenyl | 49.8 | +15.8 |